[3,3] sigmatropic shift, calculated (gas phase, no zero-point energy; closed-shell steps only)

(barrier; kJ/mol)
C=CSC(C)(C)N=C>>CC(C)=NCCC=S  92 ± 2
O=C=C=C(Cl)OCC1=CC1>>C=C1CC1C(=C=O)C(=O)Cl  92 ± 3
C=C=CPC(=C)C>>C#CCCC(C)=P  115 ± 2
CC=C=NC(=C=O)PBr>>CC(C#N)OC#CPBr  152 ± 3
C#CCS/N=C(/C)C(C)P>>C=C=C[C@@](C)(N=S)[C@H](C)P  166 ± 3
C=C[C@@H]1C=NO[C@@]1(N)C=O>>C=C[C@H]1C(N)=CO[C@H]1N=O  222 ± 9